[R]C1C=CNC=C1 ([1,2] hydrogen shift): computed barriers against R (gas phase, no zero-point energy; closed-shell steps only; lowest routes found)

R = 2-thienyl: C1=CC(c2cccs2)C=CN1 → C1=[NH+][CH-]CC(c2cccs2)=C1

| R | barrier (kcal/mol) | reaction energy (kcal/mol) |
|---|---|---|
| 2-thienyl | 72.6 ± 2.1 | 18.2 ± 0.8 |
| trifluoromethyl | 83.5 ± 2.1 | 24.6 ± 0.7 |
| methylsulfonyl | 84.3 ± 2.1 | 24.8 ± 0.7 |
| difluoromethyl | 83.2 ± 2.1 | 24.4 ± 0.6 |
| trifluoromethoxy | 90.2 ± 2.2 | 30.5 ± 0.8 |
| 2-furyl | 72.9 ± 2.2 | 18.5 ± 0.8 |
| oxiranyl | 82.2 ± 2.1 | 23.9 ± 0.6 |
| acetyl | 69.8 ± 2.1 | 16.1 ± 0.6 |
| formyl | 67.8 ± 2.1 | 13.9 ± 0.6 |
| dimethylphosphino | 78.1 ± 2.1 | 22.3 ± 0.6 |